[R]CC#N with cyclopentadiene (addition): calculated barriers for 5 substituents R (electronic energies, gas phase; relative to separate molecules; lowest routes found; from a machine-learned potential, ±3 kJ/mol)

R = methylsulfinyl: C1=CCC=C1.CS(=O)CC#N → CS(=O)C/C=N/C1C=CC=C1

barrier, reaction energy (kJ/mol)
- formyl  190  4
- carbamoyl  194  7
- methylsulfinyl  198  1
- H  202  19
- methoxymethyl  206  21